CN(C)/C=C/Cl with 9 partners: lowest computed barriers found (electronic energies, gas phase; relative to separate molecules; products in contact; closed-shell steps only; ±0.7 kcal/mol)

barrier and reaction energy in kcal/mol
formic acid → CN(C)C(CCl)OC=O   12.0   -16.2
phosphoric acid → CN(C)C(CCl)OP(=O)(O)O   2.9   -16.9
boron trifluoride → C=[N+](C)C(CCl)[B-](F)(F)F   44.4   -3.2
N,N-dimethylvinylamine → C=C(C(Cl)[CH-][NH+](C)C)N(C)C   69.0   33.5
ethanol → CCOC(CCl)N(C)C   38.8   -17.2
formonitrile oxide → CN(C)[C@@H]1ON=C[C@H]1Cl   9.9   -46.3
2-methoxybutadiene → COC1=CC[C@@H](Cl)[C@H](N(C)C)C1   23.1   -40.6
phenol → CN(C)C[C@@H](Cl)[C@@H]1C=CC=CC1=O   44.6   -4.2
methylamine → C[NH2+]/C=C/N(C)C.[Cl-]   45.3   -15.3